[1,3] hydrogen shift: 6 computed examples (gas phase, electronic energies; closed-shell steps only; machine-learned potential)

barrier in kcal/mol
N=CCN(CS)CCC[SiH3]>>N=CC[NH+](C[S-])CCC[SiH3]  32.5 ± 0.7
C=C(O)CCCO>>CC(=O)CCCO  58.2 ± 0.3
C/C(O)=C\C1CCC1>>CC(=O)CC1CCC1  58.8 ± 0.3
C=C(O)CS>>CC(=O)CS  59.8 ± 0.4
CCOPO/C(C)=N\C>>C=C(NC)OPOCC  66.1 ± 0.6
O=C/C=C(\O)COC(F)(F)F>>O=CC/C(O)=C/OC(F)(F)F  80.4 ± 0.8